Calculated barriers (gas phase, no zero-point energy; relative to separate molecules; machine-learned potential)

Br.N#Cc1ccc(C2CS2)cc1
1. N#Cc1ccc(C(Br)CS)cc1; barrier 32.7 ± 0.8 kcal/mol
Br.CCC1CS1
1. CCC(Br)CS; barrier 29.3 ± 0.4 kcal/mol
Br.c1ccc(OC2CS2)cc1
1. SCC(Br)Oc1ccccc1; barrier 19.8 ± 0.8 kcal/mol
2. SC(CBr)Oc1ccccc1; barrier 42.4 ± 0.8 kcal/mol
3. Br[C@@H]1C=CC(O[C@@H]2CS2)=CC1; barrier 46.4 ± 0.9 kcal/mol  (addition)
4. Br[C@@H]1CC=CC=C1O[C@H]1CS1; barrier 47.0 ± 0.8 kcal/mol  (addition)
Br.C#CC1CS1
1. C=C(Br)C1CS1; barrier 31.0 ± 0.4 kcal/mol  (addition)
2. C=C1SCC1Br; barrier 34.4 ± 0.4 kcal/mol
3. C=C1C2C[S+]12.[Br-]; barrier 34.4 ± 0.4 kcal/mol
4. C#CC(S)CBr; barrier 42.6 ± 0.4 kcal/mol
5. C#CCCSBr; barrier 58.4 ± 0.5 kcal/mol
Br.FC(F)(F)c1ccc(C2CS2)cc1
1. FC(F)(F)C1=CC[C@@](Br)([C@@H]2CS2)C=C1; barrier 40.6 ± 1.1 kcal/mol  (addition)
2. FC(F)(F)[C@@H]1C=CC([C@H]2CS2)=C[C@H]1Br; barrier 43.7 ± 1.0 kcal/mol  (addition)
3. FC(F)(F)C1=CC=C([C@@H]2CS2)[C@@H](Br)C1; barrier 43.8 ± 1.0 kcal/mol  (addition)
4. FC(F)(F)C1=CC=C([C@@H]2CS2)C[C@H]1Br; barrier 44.3 ± 1.0 kcal/mol  (addition)
5. FC(F)(F)C1=CC=C([C@@H]2CS2)[C@H](Br)C1; barrier 45.4 ± 1.0 kcal/mol  (addition)
6. FC(F)(F)[C@@]1(Br)C=CC([C@@H]2CS2)=CC1; barrier 48.8 ± 1.1 kcal/mol  (addition)
7. FC(F)(F)C1=C[C@@H](Br)[C@H]([C@@H]2CS2)C=C1; barrier 48.8 ± 1.0 kcal/mol  (addition)
Br.ClC1CS1
1. SCC(Cl)Br; barrier 34.2 ± 0.3 kcal/mol
2. SC(Cl)CBr; barrier 43.4 ± 0.4 kcal/mol